Lowest calculated barriers found (gas phase, no zero-point energy; reactants and products apart; ±0.7 kcal/mol)

{
 "reactant": "C=C1C[C@H](C)[C@@]1(C)N=N",
 "reactions_kcal_mol": [
  {
   "product": "CC1=C(C)C(C)C1.N#N",
   "barrier": 12.5,
   "reaction_energy": -53.5,
   "type": "loss of nitrogen"
  },
  {
   "product": "C#CCC(C)/C(C)=N/N",
   "barrier": 49.6,
   "reaction_energy": 3.2
  },
  {
   "product": "C=CCC(=C)/C(C)=N/N",
   "barrier": 50.2,
   "reaction_energy": -10.6
  }
 ]
}

{
 "reactant": "C[C@]1(N)CCC[C@H](F)C1=O",
 "reactions_kcal_mol": [
  {
   "product": "CC(=N)[C@]1(O)CCC[C@@H]1F",
   "barrier": 41.7,
   "reaction_energy": 5.1
  },
  {
   "product": "CCCC(F)C(=O)C(C)=N",
   "barrier": 103.8,
   "reaction_energy": 15.3
  }
 ]
}

{
 "reactant": "CNO/C=N/O.FC1N=C1CBr",
 "reactions_kcal_mol": [
  {
   "product": "CNO[C@H](NO)N1/C(=C\\Br)[C@H]1F",
   "barrier": 34.2,
   "reaction_energy": -1.3,
   "type": "addition"
  },
  {
   "product": "CNOCN(O)C1(CBr)N=C1F",
   "barrier": 42.9,
   "reaction_energy": -2.9,
   "type": "addition"
  }
 ]
}